Easiest reactions found, calculated (gas phase, electronic energies; reactants and products apart; closed-shell steps only; machine-learned potential, ±3 kJ/mol)

Reactions of CC1=CC=C(O)O1.COC1C2=CNN21
1. CO[C@H]1N2N[C@H]3[C@]12[C@]1(C)C=C[C@@]3(O)O1; Ea = 40 kJ/mol; ΔE = -194 kJ/mol  ([4+2] cycloaddition)
2. C[C@H]1C=C[C@](O)(CO[C@@H]2C3=CNN32)O1; Ea = 240 kJ/mol; ΔE = -44 kJ/mol  (addition)

---

Reactions of CC/C(O)=C/CCS
1. CCC(=O)CCCS; Ea = 126 kJ/mol; ΔE = -35 kJ/mol
2. C=CC(=O)CC.CS; Ea = 282 kJ/mol; ΔE = 66 kJ/mol  (loss of methanethiol)
3. C=C/C=C(\O)CC.S; Ea = 309 kJ/mol; ΔE = 81 kJ/mol  (loss of hydrogen sulfide)
4. CC=C=CCCS.O; Ea = 369 kJ/mol; ΔE = 132 kJ/mol  (loss of water)
5. CC.O=C=CCCS; Ea = 386 kJ/mol; ΔE = 88 kJ/mol  (loss of ethane)

---

Reactions of c1csc(-n2cccc2)c1
1. C1=CC(c2cccs2)N=C1; Ea = 240 kJ/mol; ΔE = 42 kJ/mol  ([1,5] shift of a group)
2. C=C=CC(=S)n1cccc1; Ea = 418 kJ/mol; ΔE = 163 kJ/mol
3. C1=C/C(=C2/C=CCS2)N=C1; Ea = 490 kJ/mol; ΔE = 45 kJ/mol

---

Reactions of C=CC1=[O+][BH2-]1.CC([SiH3])NN
1. B/C(=C/C)O[SiH2]C(C)NN; Ea = 110 kJ/mol; ΔE = -218 kJ/mol
2. B/C(O)=C/C[SiH2]C(C)NN; Ea = 145 kJ/mol; ΔE = -147 kJ/mol

---

Reactions of N#CCC(O)(O)c1ccc(F)cc1
1. C=C=N.O=C(O)c1ccc(F)cc1; Ea = 187 kJ/mol; ΔE = 95 kJ/mol
2. N#CCC(=O)c1ccc(F)cc1.O; Ea = 192 kJ/mol; ΔE = 36 kJ/mol  (loss of water)
3. C=C=NC1C=C(F)C=CC1=C(O)O; Ea = 279 kJ/mol; ΔE = 223 kJ/mol  ([3,3] sigmatropic shift)
4. CC#N.O=C(O)c1ccc(F)cc1; Ea = 296 kJ/mol; ΔE = -22 kJ/mol

---

Reactions of NN=C=C(N)CCO
1. C=C(N)/C=N/N.C=O; Ea = 110 kJ/mol; ΔE = -5 kJ/mol  (loss of formaldehyde)
2. C=C(N)/C=N\N.C=O; Ea = 140 kJ/mol; ΔE = 15 kJ/mol  (loss of formaldehyde)
3. N=N/C=C(\N)CCO; Ea = 206 kJ/mol; ΔE = -71 kJ/mol  ([1,3] hydrogen shift)